Lowest calculated barriers found (electronic energies, gas phase; relative to separate molecules; machine-learned potential, ±0.4 kcal/mol)

From C=C(C)CC=C=O.O=CO

| product | barrier (kcal/mol) | reaction energy (kcal/mol) |
|---|---|---|
| C=C(C)C/C=C(\O)OC=O | 12.0 | -9.9 |
| CC(C)(CC=C=O)OC=O | 42.6 | -17.4 |
| C=C(C)/C=C/C(=O)C(O)O | 51.7 | -11.2 |
| CC(CC=C=O)COC=O | 54.0 | -14.6 |